Calculated reactions, lowest barriers found (gas phase, no zero-point energy; products apart; closed-shell steps only)

# COC(=O)C(N)(Cl)C(C)C
1. COC(=O)C(=N)C(C)C.Cl; activation energy 24.1 ± 0.7 kcal/mol, ΔE = 14.8 ± 0.7 kcal/mol  (loss of hydrogen chloride)
2. COC(=O)C(N)=C(C)C.Cl; activation energy 32.5 ± 0.7 kcal/mol, ΔE = 15.6 ± 0.7 kcal/mol  (loss of hydrogen chloride)
3. CO[C@]1(O)N[C@@]1(Cl)C(C)C; activation energy 69.0 ± 0.7 kcal/mol, ΔE = 36.5 ± 0.7 kcal/mol
4. CC(C)C(=N)Cl.CO.[C-]#[O+]; activation energy 73.5 ± 0.7 kcal/mol, ΔE = 33.0 ± 0.7 kcal/mol

---

# C1CCC2=C(C1)C2
1. C=C.C=C1CC1=C; activation energy 54.5 ± 0.4 kcal/mol, ΔE = 30.2 ± 0.3 kcal/mol  (retro-[4+2] cycloaddition)
2. C1#CCCCCC1; activation energy 56.2 ± 0.3 kcal/mol, ΔE = -9.1 ± 0.3 kcal/mol
3. C1=C2CC2=CCC1.[H][H]; activation energy 61.8 ± 0.3 kcal/mol, ΔE = 38.5 ± 0.3 kcal/mol  (loss of hydrogen)
4. C1=C2C=C2CCC1.[H][H]; activation energy 77.6 ± 0.4 kcal/mol, ΔE = 42.0 ± 0.3 kcal/mol  (loss of hydrogen)

---

# C=C1CC(N)CC(=O)C1=C
1. C=C(C)C(=C)C(=O)CC=N; activation energy 55.5 ± 0.7 kcal/mol, ΔE = 17.2 ± 0.7 kcal/mol
2. CC1=C2CNC(CC1=O)C2; activation energy 72.7 ± 0.7 kcal/mol, ΔE = 24.1 ± 0.7 kcal/mol
3. C=C(CC=N)C(=C)C(C)=O; activation energy 100.9 ± 0.7 kcal/mol, ΔE = 17.5 ± 0.7 kcal/mol